Computed reactions, easiest found (electronic energies, gas phase; reactants and products apart; closed-shell steps only; from a machine-learned potential)

Start: C#CCO.C[C@@H]1O[C@@H]1F
  C#CC=O.CCC(O)F   barrier 2.12 ± 0.03 eV, reaction energy -1.07 ± 0.03 eV
  C=C(CO)[C@]1(F)O[C@H]1C   barrier 3.45 ± 0.09 eV, reaction energy -1.87 ± 0.03 eV


Start: CNC(C)C(=S)CN
  CN[C@@H](C)[C@@H]([S-])C=[NH2+]   barrier 1.22 ± 0.03 eV, reaction energy 0.53 ± 0.02 eV
  C/C=C(/S)CN.C=N   barrier 1.96 ± 0.02 eV, reaction energy 0.85 ± 0.02 eV
  CNC(C)/C(S)=C\N   barrier 2.43 ± 0.02 eV, reaction energy -0.20 ± 0.02 eV
  CN/C(C)=C(/S)CN   barrier 2.64 ± 0.02 eV, reaction energy -0.10 ± 0.02 eV
  C=CNC.NCC=S   barrier 3.13 ± 0.03 eV, reaction energy 1.06 ± 0.03 eV


Start: CCC1=C(Br)CC1
  C=C(Br)C(=C)CC   barrier 1.58 ± 0.02 eV, reaction energy -0.20 ± 0.02 eV
  CCC1(Br)C=CC1   barrier 3.69 ± 0.02 eV, reaction energy 0.09 ± 0.02 eV


Start: C[C@@H](Cl)C[C@H]1CCO1
  C/C=C/C1CCO1.Cl   barrier 2.47 ± 0.02 eV, reaction energy 0.89 ± 0.02 eV
  CC(Cl)/C=C/CCO   barrier 2.71 ± 0.02 eV, reaction energy -0.30 ± 0.02 eV
  C=C.CC(Cl)CC=O   barrier 2.82 ± 0.02 eV, reaction energy 0.33 ± 0.02 eV
  CC(Cl)/C=C\CCO   barrier 2.85 ± 0.02 eV, reaction energy -0.27 ± 0.02 eV
  C=CCC(C)Cl.C=O   barrier 2.91 ± 0.02 eV, reaction energy 0.55 ± 0.02 eV
  CC(Cl)C/C=C/CO   barrier 3.83 ± 0.02 eV, reaction energy -0.30 ± 0.02 eV